Computed reactions and barriers (gas phase, electronic energies; relative to separate molecules; products apart, ions in contact; closed-shell steps only)

C/C=C(\C)[B:1]1C[CH2:3][CH2:2]1>>C/C=C(\C)[BH:1]C[CH:3]=[CH2:2]
broken B1–C2, C3–H4; formed B1–H4
barrier 170 ± 2 kJ/mol, energy change +12 ± 2 kJ/mol

---

C=C[C@@:1](O)(N=[O:2])[C@H:3](C)[OH:4]>>C=C/[C:1](O)=N/[OH:2].C[CH:3]=[O:4]
broken C1–C3, O4–H5; formed O2–H5
barrier 85 ± 3 kJ/mol, energy change -38 ± 3 kJ/mol

C=C[C@@:1]([OH:2])([N:3]=[O:4])[C@H:5](C)O>>C=C[C:1](=[O:2])[N:3]([OH:4])[CH:5](C)O
broken C1–C5, O2–H6; formed N3–C5, O4–H6
barrier 122 ± 3 kJ/mol, energy change -98 ± 3 kJ/mol

C=C[C@@:1](O)([N:2]=O)[C@H:3](C)[OH:4]>>C=C/[C:1](O)=[NH+:2]/[O-].C[CH:3]=[O:4]
broken C1–C3, O4–H5; formed N2–H5
barrier 143 ± 3 kJ/mol, energy change +1 ± 3 kJ/mol

C[C@H](O)[C@:3](O)(N=[O:4])[CH:2]=[CH2:1]>>CC(O)/[C:3](O)=N/[OH:4].[CH:1]#[CH:2]
broken C1–H5, C2–C3; formed O4–H5
barrier 237 ± 3 kJ/mol, energy change +76 ± 3 kJ/mol

C[C@@H]([C@](O)(N=O)[CH:2]=[CH2:1])[OH:3]>>C[C@H]1[C@](O)(N=O)[C@@H:2]([CH3:1])[O:3]1
broken O3–H4; formed C1–H4, C2–O3
barrier 294 ± 3 kJ/mol, energy change +20 ± 3 kJ/mol

C[C@@H]([C@](O)(N=O)[CH:2]=[CH2:1])[OH:3]>>C[C@H]1[C@](O)(N=O)[CH2:2][CH2:1][O:3]1
broken O3–H4; formed C1–O3, C2–H4
barrier 311 ± 3 kJ/mol, energy change -38 ± 3 kJ/mol

---

CC1CCO/C(=N/[NH2:1])C1=[S:2]>>CC1CCOC(N=[NH:1])=C1[SH:2]
broken N1–H3; formed S2–H3
barrier 50 ± 3 kJ/mol, energy change +26 ± 3 kJ/mol

CC1C[CH2:1][O:2]/[C:3](=N/N)C1=[S:4]>>CC(C[CH:1]=[O:2])C(=[C:3]=NN)[SH:4]
broken C1–H5, O2–C3; formed S4–H5
barrier 266 ± 3 kJ/mol, energy change +92 ± 3 kJ/mol

CC1CCO/C(=[N:1]/[NH2:2])C1=S>>CC1CCOC([NH+:1]=[NH:2])=C1[S-]
broken N2–H3; formed N1–H3
barrier 269 ± 3 kJ/mol, energy change +27 ± 3 kJ/mol

CC1C(=S)/C(=[N:4]\N)[O:3][CH2:2][CH2:1]1>>CC(C(=S)C(=[O:3])[NH:4]N)[CH:1]=[CH2:2]
broken C1–H5, C2–O3; formed N4–H5
barrier 275 ± 3 kJ/mol, energy change -13 ± 3 kJ/mol

---

N1OC([CH3:1])=[CH:2]1.N=NC(=O)[CH:4]=[CH2:3]>>N=NC(=O)[C@@H:4]([C@@H:2]1NOC1=[CH2:1])[CH3:3]
broken C1–H5; formed C2–C4, H5–C3
barrier 123 ± 3 kJ/mol, energy change -120 ± 3 kJ/mol

---

C[C:3]#[C:4]C1CN1.OCCC(=[NH:1])[NH2:2]>>C/[C:3]([NH:1]C(CCO)=[NH:2])=[CH:4]\C1CN1
broken N2–H5; formed N1–C3, H5–C4
barrier 151 ± 4 kJ/mol, energy change -117 ± 4 kJ/mol

C[C:2]#[C:3]C1CN1.N=C(N)CC[OH:1]>>C/[CH:2]=[C:3](\C1CN1)[O:1]CCC(=N)N
broken O1–H4; formed O1–C3, H4–C2
barrier 237 ± 4 kJ/mol, energy change -113 ± 4 kJ/mol

CC#CC1C[NH:3]1.N[C:2](CCO)=[NH:1]>>CC#CC1C[N:3]1[C:2](N)(CCO)[NH2:1]
broken N3–H4; formed N1–H4, C2–N3
barrier 337 ± 4 kJ/mol, energy change -27 ± 4 kJ/mol

---

C/C([NH:1]C)=[CH:2]\Cl>>C/C(=[N:1]\C)[CH2:2]Cl
broken N1–H3; formed C2–H3
barrier 240 ± 2 kJ/mol, energy change -11 ± 2 kJ/mol

---

CC(Cl)OC(=O)[CH3:1].C[S+](C)[CH2-:2]>>CC(Cl)OC([O-])=[CH2:1].C[S+](C)[CH3:2]
broken C1–H3; formed H3–C2
barrier 110 ± 3 kJ/mol, energy change +25 ± 3 kJ/mol

CC(Cl)O[C:1](C)=[O:2].C[S+]([CH2-:3])[CH3:4]>>CC(Cl)O[CH:1](C)[O:2][CH2:3][S+](C)[CH2-:4]
broken C4–H5; formed C1–H5, O2–C3
barrier 318 ± 3 kJ/mol, energy change +48 ± 3 kJ/mol

---

CC(C)(C)B(O)[CH2:3][CH:2]=[CH2:1]>>CC(C)(C)B(O)[CH:3]1[CH2:1][CH2:2]1
broken C3–H4; formed C1–C3, C2–H4
barrier 291 ± 9 kJ/mol, energy change +25 ± 3 kJ/mol

C[C:3](C)(C)[B:2](O)CC=[CH2:1]>>C[CH:3](C)C.O[B:2]1CC=[CH:1]1
broken C1–H4, B2–C3; formed C1–B2, C3–H4
barrier 314 ± 3 kJ/mol, energy change +116 ± 3 kJ/mol

CC(C)(B(O)C[CH:2]=[CH2:1])[CH3:3]>>CC1(C)B(O)C[CH:2]([CH3:1])[CH2:3]1
broken C3–H4; formed C1–H4, C2–C3
barrier 314 ± 9 kJ/mol, energy change -52 ± 3 kJ/mol

CC(C)(C)B(C[CH:2]=[CH2:1])[OH:3]>>CC(C)(C)B1C[CH2:2][CH2:1][O:3]1
broken O3–H4; formed C1–O3, C2–H4
barrier 315 ± 3 kJ/mol, energy change -26 ± 3 kJ/mol

CC(C)(C)B(O)[CH2:2]C=[CH2:1]>>CC(C)(C)B(O)/[CH:2]=C\[CH3:1]
broken C2–H3; formed C1–H3
barrier 315 ± 3 kJ/mol, energy change +2 ± 3 kJ/mol

C[C:4](C)(C)[B:3](O)C[CH:2]=[CH2:1]>>C[C:4](C)(C)[CH2:1][CH:2]1C[B:3]1O
broken B3–C4; formed C1–C4, C2–B3
barrier 347 ± 3 kJ/mol, energy change +94 ± 3 kJ/mol